Calculated reactions, lowest barriers found (gas phase, no zero-point energy; products apart; machine-learned potential, ±0.03 eV)

# CC1N=C(F)CCN1C
1. C=C(F)/N=C/C.C=NC; energy change 1.79 eV, activation energy 2.38 eV
2. F.[CH2-]/[N+](=C\C)CCC#N; energy change 1.97 eV, activation energy 2.45 eV
3. CC1[N-]C(F)=CC[NH+]1C; energy change 1.60 eV, activation energy 2.55 eV
4. C/C=N/C(F)C/C=N/C; energy change 0.61 eV, activation energy 3.40 eV
5. C/C=N/C(F)C/C=N\C; energy change 0.78 eV, activation energy 4.17 eV